Calculated reactions (gas phase, no zero-point energy; relative to separate molecules; products in contact; from a machine-learned potential, ±0.8 kcal/mol)

CC1=[N:1]NCC1.CC1C(O)=C1[OH:2] → CC1=[NH+:1]NCC1.CC1C(O)=C1[O-:2] (hydrogen transfer between molecules): broken O2-H3; formed N1-H3; ΔE +17.4 kcal/mol; Ea = 18.8 kcal/mol